Calculated start, saddle point and product (electronic energies, gas phase; ±3 kJ/mol)

C[C@]1(S)C[C@H](Br)[Si@@]1([SiH3])Cl → C[C@]1(S)C[C@@H]1[Si@]([SiH3])(Cl)Br

Reactant (Å):
C -1.476 -0.032 1.328
C -0.363 0.718 0.622
S 0.081 2.262 1.460
C -0.584 0.946 -0.908
C 0.883 0.924 -1.403
Br 1.143 0.202 -3.179
Si 1.252 -0.140 0.098
Si 1.032 -2.427 -0.278
Cl 2.952 0.219 1.177
H -2.398 0.555 1.324
H -1.682 -0.981 0.830
H -1.212 -0.232 2.365
H -1.082 2.895 1.232
H -1.121 0.090 -1.321
H -1.133 1.855 -1.153
H 1.335 1.911 -1.390
H 0.810 -3.089 1.024
H 2.261 -2.950 -0.900
H -0.131 -2.676 -1.153

Transition state (Å), 216 kJ/mol above it:
C -1.264 -0.116 1.267
C -0.390 0.883 0.520
S -0.023 2.361 1.453
C -0.767 1.101 -0.957
C 0.706 1.132 -1.213
Br 2.102 -0.300 -2.837
Si 1.407 -0.187 -0.269
Si 0.804 -2.424 -0.294
Cl 3.118 0.221 0.739
H -2.231 0.348 1.490
H -1.458 -1.010 0.675
H -0.801 -0.408 2.207
H -1.290 2.714 1.739
H -1.269 0.226 -1.362
H -1.295 2.016 -1.204
H 1.188 2.106 -1.278
H 0.446 -2.859 1.072
H 1.953 -3.193 -0.792
H -0.369 -2.559 -1.178

Product (Å), at -98 kJ/mol:
C -0.574 0.200 1.698
C -0.463 1.237 0.609
S -0.453 2.936 1.175
C -1.053 0.961 -0.736
C 0.458 1.018 -0.574
Br 2.598 -0.179 -2.711
Si 1.515 -0.474 -0.800
Si 0.479 -2.552 -0.971
Cl 2.907 -0.574 0.703
H -1.513 0.322 2.238
H -0.561 -0.809 1.282
H 0.246 0.293 2.406
H -1.718 2.960 1.617
H -1.509 -0.011 -0.878
H -1.520 1.774 -1.270
H 0.913 1.923 -0.963
H -0.043 -2.990 0.338
H 1.491 -3.510 -1.450
H -0.635 -2.472 -1.938

Changing bonds at start, saddle and product (Å; atoms numbered as listed): C2-Si7 1.90, 2.24, 2.97; C5-Br6 1.93, 2.58, 3.25; C2-C5 2.39, 2.07, 1.52; Br6-Si7 3.30, 2.66, 2.22


O=C(CC(=O)OO)NCCO → O=C1CC(O)(NCCO)OO1

Reactant (Å):
C 1.044 -1.201 1.102
C -0.147 -0.776 0.260
O -0.715 -1.565 -0.496
N -0.529 0.502 0.393
C -1.624 1.075 -0.362
C 2.149 -1.734 0.214
O 3.148 -1.125 -0.044
O 1.981 -2.953 -0.353
O 0.800 -3.642 0.115
C -1.191 2.381 -0.981
O -0.758 3.210 0.091
H 0.711 -1.977 1.788
H 1.465 -0.367 1.654
H -0.009 1.117 0.993
H -1.909 0.356 -1.127
H -2.477 1.247 0.296
H 0.096 -3.087 -0.293
H -2.035 2.828 -1.510
H -0.378 2.206 -1.689
H -0.433 4.037 -0.265

Transition state (Å), 148 kJ/mol above it:
C 1.904 -0.618 0.128
C 0.516 -0.495 -0.397
O 0.199 -0.954 -1.593
N -0.300 0.359 0.176
C -1.672 0.598 -0.244
C 2.479 -2.027 0.149
O 3.660 -2.235 0.189
O 1.598 -3.028 0.165
O 0.237 -2.551 0.085
C -1.990 2.064 -0.072
O -1.721 2.372 1.289
H 1.963 -0.235 1.147
H 2.569 -0.023 -0.496
H -0.032 0.769 1.056
H -1.771 0.291 -1.280
H -2.341 -0.002 0.373
H 0.170 -1.957 -1.271
H -3.040 2.235 -0.319
H -1.366 2.663 -0.737
H -1.873 3.306 1.437

Product (Å), at +45 kJ/mol:
C 2.082 -0.480 0.061
C 0.623 -0.576 -0.337
O 0.450 -0.857 -1.691
N -0.147 0.550 -0.014
C -1.578 0.479 -0.298
C 2.458 -1.921 0.262
O 3.522 -2.454 0.295
O 1.306 -2.669 0.360
O 0.192 -1.724 0.452
C -2.195 1.813 0.033
O -1.967 2.040 1.420
H 2.195 0.050 1.005
H 2.700 -0.018 -0.699
H 0.007 0.837 0.942
H -1.711 0.263 -1.355
H -2.079 -0.303 0.282
H 0.582 -1.802 -1.817
H -3.264 1.787 -0.187
H -1.722 2.593 -0.568
H -2.263 2.923 1.641

Bond lengths, start to saddle to product (Å; atoms in order): O9-H17 0.98, 1.48, 2.30; C2-O9 3.02, 2.13, 1.46; O3-H17 1.74, 1.05, 0.96